Computed activation energies (electronic energies, gas phase; ±0.6 kcal/mol)

C=C(N)C(=O)OC=N

| product | barrier (kcal/mol) |
|---|---|
| C#N.C=C(N)C(=O)O | 25.2 |
| C#N.CC(=[NH2+])C(=O)[O-] | 40.8 |
| CC(=N)C(=O)OC=N | 69.6 |
| C=C1NC1(O)OC=N | 70.0 |
| NC1CN=COC1=O | 92.5 |